Easiest reactions found, calculated (electronic energies, gas phase; reactants and products apart; closed-shell steps only)

From O=N[OH+][BH2-]C1(S)CO1
→ BO.O=NC1(S)CO1: barrier 66 ± 3 kJ/mol, ΔE = -103 ± 2 kJ/mol
→ BON=O.SC1CO1: barrier 169 ± 2 kJ/mol, ΔE = -48 ± 2 kJ/mol

---

From CC[C@]1(S)CO[C@@H](F)[C@]1(C)O
→ CCC1=CO[C@@H](F)[C@]1(C)O.S: barrier 283 ± 3 kJ/mol, ΔE = 58 ± 3 kJ/mol
→ C/C=C1\CO[C@@H](F)[C@]1(C)O.S: barrier 289 ± 9 kJ/mol, ΔE = 66 ± 3 kJ/mol
→ CC.C[C@@]1(O)C(=S)CO[C@H]1F: barrier 317 ± 3 kJ/mol, ΔE = 71 ± 3 kJ/mol
→ CCC1(S)COC(F)=C1C.O: barrier 340 ± 3 kJ/mol, ΔE = 53 ± 3 kJ/mol
→ CC[C@H](S)CO[C@@H](F)C(C)=O: barrier 352 ± 3 kJ/mol, ΔE = 24 ± 3 kJ/mol
→ CC[C@@](C)(S)[C@@](C)(O)C(=O)F: barrier 353 ± 9 kJ/mol, ΔE = -50 ± 3 kJ/mol

---

From CC[C@H](O)[C@@H](N)OC#N
→ CCC(O)C=N.N=C=O: barrier 31 ± 3 kJ/mol, ΔE = -27 ± 3 kJ/mol

---

From C/N=N/C(C)=N.C=C1PC1O
→ CC1=NN(C)C[C@]2(N1)P[C@H]2O: barrier 84 ± 3 kJ/mol, ΔE = -189 ± 3 kJ/mol
→ CC1=NN(C)[C@]2(CN1)P[C@H]2O: barrier 109 ± 3 kJ/mol, ΔE = -192 ± 3 kJ/mol
→ C=NN(C(C)=N)[C@]1(C)P[C@H]1O: barrier 134 ± 3 kJ/mol, ΔE = -117 ± 3 kJ/mol
→ CC(=N)NN(C)CC1=[PH]=C1O: barrier 166 ± 3 kJ/mol, ΔE = -65 ± 3 kJ/mol